Lowest calculated barriers found (electronic energies, gas phase; products apart)

C=C(C)[C@H]1C[C@@]1(C)CS

| product | barrier (kcal/mol) | reaction energy (kcal/mol) |
|---|---|---|
| CC(C)=CC/C(C)=C\S | 37.3 ± 0.7 | -8.1 ± 0.6 |
| C[C@@H]1CSC[C@]2(C)C[C@H]12 | 65.3 ± 2.1 | -16.4 ± 0.6 |

* * *

O/N=C(/CC(F)F)c1ccncc1

| product | barrier (kcal/mol) | reaction energy (kcal/mol) |
|---|---|---|
| O=N/C(CC(F)F)=C1/C=CN=CC1 | 49.2 ± 0.9 | 37.1 ± 2.2 |
| O=[N+]=C(CC(F)F)C1C=C[N-]C=C1 | 60.5 ± 0.9 | 58.2 ± 2.2 |

* * *

C[C@H]1[SiH2]N=C=C([SiH3])[C@H]1O

| product | barrier (kcal/mol) | reaction energy (kcal/mol) |
|---|---|---|
| CC(C=O)[SiH2]NC#C[SiH3] | 35.2 ± 0.6 | -2.7 ± 0.6 |
| CC(C=O)[SiH2]N=C=C[SiH3] | 44.0 ± 0.6 | -14.1 ± 0.6 |
| CC=[SiH2].N#C/C([SiH3])=C\O | 49.3 ± 0.6 | 35.9 ± 0.6 |
| C/C(=C/O)[SiH2]N=C=C[SiH3] | 63.4 ± 0.8 | -8.1 ± 0.6 |